Easiest reactions found, calculated (gas phase, electronic energies; relative to separate molecules)

From CCC(C)=N.F/C=C1\NO1
  CC/C(C)=[NH+]/C(F)C(=N)[O-]   barrier 44 ± 9 kJ/mol, ΔE = -288 ± 3 kJ/mol
  C=C(CC)N[C@H](F)[C@H]1NO1   barrier 179 ± 3 kJ/mol, ΔE = -150 ± 3 kJ/mol